Computed barriers for different R in [R]C[Si](C)(C)Cl with methylborane (electronic energies, gas phase; relative to separate molecules; lowest routes found; from a machine-learned potential, ±3 kJ/mol)

R = vinyl: BC.C=CC[Si](C)(C)Cl → C=CC[SiH](C)C.CBCl

barrier, kJ/mol
BC.COC[Si](C)(C)Cl → CBCl.COC[SiH](C)C: 53
BC.C[Si](C)(Cl)CS → CBCl.C[SiH](C)CS: 63
BC.C[Si](C)(C)Cl → CBCl.C[SiH](C)C: 64
BC.CC#CC[Si](C)(C)Cl → CBCl.CC#CC[SiH](C)C: 64
BC.C=CC[Si](C)(C)Cl → C=CC[SiH](C)C.CBCl: 66
BC.C#CC[Si](C)(C)Cl → C#CC[SiH](C)C.CBCl: 66
BC.C[Si](C)(Cl)CC=O → CBCl.C[SiH](C)CC=O: 68
BC.C[Si](C)(Cl)CCl → CBCl.C[SiH](C)CCl: 75